Computed reactions, easiest found (electronic energies, gas phase; reactants and products apart; closed-shell steps only; ±0.7 kcal/mol)

Reactions of C=C(N)C(CN)CNC
- C/C(N)=C/CN.C=NC: barrier 48.7 kcal/mol, energy change +18.8 kcal/mol
- C/C(N)=C\CN.C=NC: barrier 53.6 kcal/mol, energy change +22.5 kcal/mol
- CNCC(CN)C(C)=N: barrier 69.5 kcal/mol, energy change -1.0 kcal/mol
- [CH-]=C([NH3+])C(CN)CNC: barrier 75.9 kcal/mol, energy change +67.8 kcal/mol
- C=C([NH3+])[C-](CN)CNC: barrier 80.6 kcal/mol, energy change +54.8 kcal/mol
- C=C(N)CCNC.C=N: barrier 106.0 kcal/mol, energy change +25.4 kcal/mol
- CNC[C@@H]1CNC[C@@H]1N: barrier 109.0 kcal/mol, energy change -0.7 kcal/mol

* * *

Reactions of CP1SC1C#N.OC(=S)Br
- CP1SC1=C=NC(O)(S)Br: barrier 45.1 kcal/mol, energy change +21.6 kcal/mol
- CP1SC1=C=NSC(O)Br: barrier 54.1 kcal/mol, energy change +27.5 kcal/mol

* * *

Reactions of CCCC(C)(/C=N/O)OC
- CCCC(C)(C#N)OC.O: barrier 58.9 kcal/mol, energy change -31.5 kcal/mol
- CCCC(C)(CN=O)OC: barrier 77.5 kcal/mol, energy change +16.9 kcal/mol

* * *

Reactions of C/C(=C\Br)CN.N=C=C=CC=O
- C[C@@]1(CN)C(=C=N)C=CO[C@H]1Br: barrier 22.3 kcal/mol, energy change -48.2 kcal/mol
- CC(CN)(CBr)C(=N)C#CC=O: barrier 33.0 kcal/mol, energy change -30.0 kcal/mol
- C[C@@]1(CN)NC#C[C@H](C=O)[C@H]1Br: barrier 40.9 kcal/mol, energy change +11.2 kcal/mol